Computed reactions, easiest found (gas phase, no zero-point energy; machine-learned potential)

{"reactant": "C=C/C(N)=N\\SCCl", "reactions_kcal_mol": [{"product": "C=CC(=N)NSCCl", "reaction_energy": 2.9, "barrier": 43.7, "error": 0.6, "type": "[1,3] hydrogen shift"}, {"product": "NC1=CCN1SCCl", "reaction_energy": 22.5, "barrier": 58.0, "error": 0.6, "type": "ring closure (ring of 4)"}, {"product": "N/C(=C/CCCl)N=S", "reaction_energy": 15.1, "barrier": 67.1, "error": 2.1, "type": "[1,5] shift of a group"}]}